Computed reactions and their energies (electronic energies, gas phase; relative to separate molecules; products apart, ions in contact; closed-shell steps only)

CC1NCC=C=C1Cl

| product | reaction energy (kcal/mol) | kind |
|---|---|---|
| C#C/C(Cl)=C\C.C=N | +13.6 ± 0.6 | retro-[4+2] cycloaddition |
| C=CNCCC#CCl | +0.3 ± 0.6 |  |
| C#C[C@@H](Cl)[C@@H](C)N=C | -4.2 ± 0.6 |  |
| C/C=N/CCC#CCl | -4.5 ± 0.6 |  |
| C/C=N\CC=C=CCl | -5.8 ± 0.6 |  |
| CC1C#CC=CN1.Cl | +28.1 ± 0.6 | loss of hydrogen chloride |
| CC1=C=C=CCN1.Cl | +39.2 ± 0.6 | loss of hydrogen chloride |
| ClC1=C[C@@H]2CN[C@H]1C2 | -39.2 ± 0.6 |  |
| C.ClC1=C=CCN=C1 | +18.3 ± 0.6 | loss of methane |

---

COC#CNN.S=C(Cl)C1C=C1

| product | reaction energy (kcal/mol) | kind |
|---|---|---|
| COC(=C=NN)[C@@H]1C[C@H]1C(=S)Cl | -74.9 ± 0.8 | addition |

---

CC1(SC=S)NCNC1=O

| product | reaction energy (kcal/mol) | kind |
|---|---|---|
| C=C1NCNC1=O.S=CS | +23.5 ± 0.7 |  |
| C[C@@]12NCN=C1O[C@H](S)S2 | +20.0 ± 0.7 |  |
| C=NC(C)(SC=S)C(N)=O | +12.4 ± 0.7 |  |
| CC1(SC=S)NCN=C1O | +12.9 ± 0.7 | [1,3] hydrogen shift |
| C[C@@]12NCN(C1=O)[C@H](S)S2 | +19.2 ± 0.7 |  |
| CC1(SC=S)[NH2+]CN=C1[O-] | +34.9 ± 0.7 | hydrogen shift |

---

C=C(CO)C(=C)OC

| product | reaction energy (kcal/mol) | kind |
|---|---|---|
| COC1=C(CO)CC1 | +9.5 ± 0.3 | ring closure (ring of 4) |
| C=[O+][C-](C)C(=C)CO | +42.9 ± 0.3 | [1,4] hydrogen shift |
| C=C=C(C)CO.C=O | +27.0 ± 0.4 | loss of formaldehyde |
| C=C1COCC1OC | +0.8 ± 0.3 |  |
| C=CC(=C)OC.C=O | +19.1 ± 0.3 | loss of formaldehyde |

---

CC(=C=C(O)CF)CO

| product | reaction energy (kcal/mol) | kind |
|---|---|---|
| C=C(C)/C(O)=C(\O)CF | -17.8 ± 0.6 | [1,3] shift of a group |
| CC1=CC(O)(CF)OC1 | -31.5 ± 0.6 |  |
| CC1=C(C(O)CF)OC1 | -0.3 ± 0.6 |  |
| C=O.CC=C=C(O)CF | +21.2 ± 0.6 | loss of formaldehyde |
| C.OCC#C/C(O)=C/F | +21.8 ± 0.6 | loss of methane |

---

CC(=S)/C=C(\C)N

| product | reaction energy (kcal/mol) | kind |
|---|---|---|
| C=C(N)/C=C(/C)S | +8.4 ± 0.5 | [1,5] hydrogen shift |
| C=C(S)/C=C(\C)N | +9.3 ± 0.5 | [1,3] hydrogen shift |
| CC(N)=C=C(C)S | +22.7 ± 0.5 | [1,3] hydrogen shift |
| CC(=N)CC(C)=S | +3.5 ± 0.5 | [1,3] hydrogen shift |
| CC1=CC(N)CS1 | -4.6 ± 0.5 |  |

---

C/C(N)=N\CC(S)S

| product | reaction energy (kcal/mol) | kind |
|---|---|---|
| C/C(N)=[NH+]\CC=S.[SH-] | +18.8 ± 0.6 |  |
| C/C(N)=N\CC=S.S | +20.6 ± 0.6 | loss of hydrogen sulfide |
| C.N=C=NCC(S)S | +22.0 ± 0.6 | loss of methane |

---

OC(=S)/C(F)=C\CF

| product | reaction energy (kcal/mol) | kind |
|---|---|---|
| O=C(S)/C(F)=C\CF | -3.7 ± 0.6 | [1,3] hydrogen shift |
| O/C(S)=C(F)/C=C/F | +10.8 ± 0.6 | [1,5] hydrogen shift |
| C=CC(F)(F)C(O)=S | -4.2 ± 0.6 | [1,3] shift of a group |
| C=C=C(F)C(O)=S.F | +24.5 ± 0.6 | loss of hydrogen fluoride |